N=CF with 16 partners: lowest calculated barriers found (gas phase, electronic energies; reactants and products apart; closed-shell steps only; ±0.5 kcal/mol)

methylenetrimethylphosphorane: CP(C)(C)(C)/N=C\F, barrier 5 kcal/mol, ΔE -11 kcal/mol
acetic acid: CC(=O)OC(N)F, barrier 16 kcal/mol, ΔE -15 kcal/mol
hydroxyborane: OBNCF, barrier 16 kcal/mol, ΔE -53 kcal/mol
vinyl alcohol: NC(F)CC=O, barrier 22 kcal/mol, ΔE -28 kcal/mol
1-methoxybutadiene: CO[C@H]1C=CC[C@@H](F)N1, barrier 24 kcal/mol, ΔE -31 kcal/mol
2-methoxybutadiene: COC1=CCNC(F)C1, barrier 27 kcal/mol, ΔE -28 kcal/mol
phenol: N[C@H](F)[C@@H]1C=CC=CC1=O, barrier 27 kcal/mol, ΔE -2 kcal/mol
isoprene: CC1=CCC(F)NC1, barrier 29 kcal/mol, ΔE -33 kcal/mol
furan: F[C@H]1N[C@H]2C=C[C@@H]1O2, barrier 30 kcal/mol, ΔE 1 kcal/mol
pyrrole: F[C@H]1N[C@H]2C=C[C@@H]1N2, barrier 33 kcal/mol, ΔE 10 kcal/mol
N,N-dimethylvinylamine: CN(C)[C@H]1C[C@@H](F)N1, barrier 34 kcal/mol, ΔE -11 kcal/mol
methanethiol: CSC(N)F, barrier 37 kcal/mol, ΔE -18 kcal/mol
methanol: COC=N.F, barrier 39 kcal/mol, ΔE -10 kcal/mol
hydroxylamine: F.N=CON, barrier 39 kcal/mol, ΔE -8 kcal/mol
hydrogen cyanide: [C-]#[N+]C(N)F, barrier 48 kcal/mol, ΔE 0 kcal/mol
trimethylphosphine: CP(C)CC=N.F, barrier 70 kcal/mol, ΔE -4 kcal/mol